Calculated reaction energies (gas phase, no zero-point energy; products apart; from a machine-learned potential, ±0.6 kcal/mol)

# CC1(Cl)C=COC(=O)C1

| product | reaction energy (kcal/mol) |
|---|---|
| Cc1ccoc(=O)c1.Cl | 5.4 |
| C=C1C=COC(=O)C1.Cl | 16.7 |
| CC(Cl)(C=C=O)/C=C\O | 31.7 |
| O=C1CC(CCl)C=CO1 | 2.6 |
| CC(Cl)(C=C=O)CC=O | 24.0 |
| CC1(Cl)C=COC(O)=C1 | 15.5 |
| C/C(Cl)=C/C=O.C=C=O | 42.8 |

* * *

# C=C=C1COCON1C

| product | reaction energy (kcal/mol) |
|---|---|
| C=C/C(COC=O)=N\C | -61.0 |
| C=NOCOCC#CC | 5.8 |
| C=C=C(COCO)N=C | -21.8 |

* * *

# C[C@@]12CC(=C=CO)[C@@H]1[C@@H]2N

| product | reaction energy (kcal/mol) |
|---|---|
| CC1(C=N)C=C(/C=C/O)C1 | -28.7 |

* * *

# C=C[C@@H](F)[C@@]1([C@H](F)Cl)C=CO1

| product | reaction energy (kcal/mol) |
|---|---|
| C=C[C@@H](F)/C(=C\C=O)[C@H](F)Cl | -23.4 |

* * *

# C=CC(F)C#CCCl

| product | reaction energy (kcal/mol) |
|---|---|
| C[C@@H]1C(=C=CCl)[C@H]1F | 14.6 |
| C=C=C=C(F)C=C.Cl | 16.4 |
| C=C=C(Cl)C(F)C=C | -1.9 |
| FC1=CCC(CCl)=C1 | -39.8 |
| C=CC=C=C=CCl.F | 11.7 |
| C#C.FC=C=CCCl | 39.7 |
| C=C=CC#CCCl.F | 19.1 |

* * *

# CC[C@@H]1C(=N)[C@H]1O

| product | reaction energy (kcal/mol) |
|---|---|
| CC/C=C(/N)C=O | -34.0 |
| CC/C=C/O.[C-]#[NH+] | 1.4 |
| CC/C=C(/O)C=N | -31.1 |